Calculated reactions, lowest barriers found (electronic energies, gas phase; reactants and products apart; closed-shell steps only)

{
 "reactant": "C=CC1OCOC(=C)O1",
 "reactions_kj_mol": [
  {
   "product": "O=C1CC/C=C/OCO1",
   "barrier": 151,
   "reaction_energy": -45,
   "error": 2,
   "type": "[3,3] sigmatropic shift"
  },
  {
   "product": "C=C=O.C=CC=O.C=O",
   "barrier": 188,
   "reaction_energy": 115,
   "error": 2
  }
 ]
}

{
 "reactant": "Br[SiH]1CC1.CSC=C1CC1",
 "reactions_kj_mol": [
  {
   "product": "CSC(C1CC1)[Si]1(Br)CC1",
   "barrier": 185,
   "reaction_energy": -174,
   "error": 3,
   "type": "addition"
  },
  {
   "product": "C/[S+]=C/C1(CC[SiH-]Br)CC1",
   "barrier": 234,
   "reaction_energy": 17,
   "error": 9
  },
  {
   "product": "CS[C@H](C1CC1)[C@@H]1C[Si@H]1Br",
   "barrier": 350,
   "reaction_energy": -141,
   "error": 9,
   "type": "addition"
  }
 ]
}

{
 "reactant": "C=C(Cl)OO.C=CCOCF",
 "reactions_kj_mol": [
  {
   "product": "C=C(Cl)OOC(C)COCF",
   "barrier": 240,
   "reaction_energy": -93,
   "error": 3,
   "type": "addition"
  }
 ]
}

{
 "reactant": "CON(S)PC.O=CCC1C=C1",
 "reactions_kj_mol": [
  {
   "product": "CON(S)P(C)OCCC1C=C1",
   "barrier": 187,
   "reaction_energy": -122,
   "error": 4,
   "type": "addition"
  },
  {
   "product": "CON(PC)S[C@H]1C[C@H]1CC=O",
   "barrier": 232,
   "reaction_energy": -218,
   "error": 4,
   "type": "addition"
  }
 ]
}